[R]C1=CC(=O)OC1=O with formonitrile oxide: calculated barriers against R (electronic energies, gas phase; relative to separate molecules; lowest routes found; machine-learned potential, ±4 kJ/mol)

R = 4-pyridyl: C#[N+][O-].O=C1C=C(c2ccncc2)C(=O)O1 → O=C1/C=C(/c2ccncc2)C(=O)O/N=C\O1

barrier, kJ/mol
C#[N+][O-].COC1=CC(=O)OC1=O → CO/C1=C/C(=O)O/C=N\OC1=O: 154
C#[N+][O-].O=C1C=C(c2ccc(C(F)(F)F)cc2)C(=O)O1 → O=C1/C=C(/c2ccc(C(F)(F)F)cc2)C(=O)O/N=C\O1: 157
C#[N+][O-].N#CCC1=CC(=O)OC1=O → N#CC/C1=C/C(=O)O/C=N\OC1=O: 158
C#[N+][O-].O=C1C=C(c2ccncc2)C(=O)O1 → O=C1/C=C(/c2ccncc2)C(=O)O/N=C\O1: 160
C#[N+][O-].C=CCC1=CC(=O)OC1=O → C=CC/C1=C/C(=O)O/C=N\OC1=O: 162